Loss of water: 7 computed examples (electronic energies, gas phase; products apart; closed-shell steps only)

(reaction energy, barrier; kJ/mol)
- NC(O)SSS → N=CSSS.O: 45 ± 2, 239 ± 2
- CCCNC(O)(S)C=O → CCC/N=C(\S)C=O.O: 22 ± 3, 254 ± 3
- C/C(CC(O)(O)P)=N\N → CC(/C=C(\O)P)=N\N.O: 29 ± 3, 246 ± 3
- C/C(Cl)=N/CC(C)(C)O → C=C(C)C/N=C(/C)Cl.O: 77 ± 3, 297 ± 3
- C/C=C1/C(C)C1(O)O → C/C=C1\C(=O)C1C.O: 65 ± 1, 210 ± 2
- C=CC(O)CCNCCC → C=C=CCCNCCC.O: 100 ± 3, 343 ± 3
- OC/N=C(\S)CO → C=NC(=S)CO.O: 53 ± 2, 96 ± 2